Lowest calculated barriers found (gas phase, electronic energies; ±2 kJ/mol)

From C[C@@H]1C=C[C@](C)(S)O1

| product | barrier (kJ/mol) | reaction energy (kJ/mol) | kind |
|---|---|---|---|
| CC(=S)/C=C\C(C)O | 151 | 39 |  |
| C=CC(C)OC(C)=S | 339 | 20 |  |